Computed activation energies (gas phase, electronic energies; relative to separate molecules; closed-shell steps only; from a machine-learned potential)

# CC#CC(C)/C(C)=N\O

| product | barrier (kcal/mol) |
|---|---|
| C/C=C1\[C@H](C)[C@]1(C)N=O | 59.4 ± 0.6 |
| C/C=C1/ON=C(C)C1C | 60.6 ± 0.6 |
| C#CC.C/C=C(/C)N=O | 66.7 ± 0.7 |
| C.CC#C/C=C(/C)N=O | 80.9 ± 0.6 |


# CC1=NC1C=N.Oc1nnc(O)[nH]1

| product | barrier (kcal/mol) |
|---|---|
| C[C@]1(n2nc(O)[nH]c2=O)N[C@@H]1C=N | 2.4 ± 0.9 |


# C=C(S)/C=C/C.CC(C)CBr

| product | barrier (kcal/mol) |
|---|---|
| C/C(S)=C\[C@H](C)[C@@H](Br)C(C)C | 50.4 ± 2.1 |
| C/C=C/[C@](C)(S)[C@H](Br)C(C)C | 52.5 ± 2.1 |
| C=C(S)CC(C)C(C)(C)CBr | 80.5 ± 0.8 |
| C=C(S)C[C@H](C)C[C@@H](C)CBr | 92.1 ± 0.8 |


# O=C=C1CNC1(O)O

| product | barrier (kcal/mol) |
|---|---|
| O=C=CCNC(=O)O | 32.0 ± 0.6 |
| NCC(=C=O)C(=O)O | 34.6 ± 0.6 |
| O.O=C=C1CNC1=O | 37.9 ± 0.6 |


# C=C(C)[C@H](C)[C@@](C)(N)CC

| product | barrier (kcal/mol) |
|---|---|
| C/C=C(\C)N.CC=C(C)C | 59.6 ± 0.7 |
| C=C(C)[C@@](C)(N)[C@H](C)CC | 118.0 ± 0.8 |


# CBCCOC.O=NC(=S)SS

| product | barrier (kcal/mol) |
|---|---|
| COCCB(C)SC(N=O)SS | 4.8 ± 0.8 |
| COCCB(C)O/N=C(\S)SS | 7.3 ± 0.8 |


# C=NCC#CC(C)=O

| product | barrier (kcal/mol) |
|---|---|
| C#N.C=C=CC(C)=O | 42.7 ± 0.6 |
| C=NC=C=C=C(C)O | 59.4 ± 0.6 |
| CC(=O)C1=CC=NC1 | 62.1 ± 0.6 |
| C=[NH+]C=C=C=C(C)[O-] | 63.1 ± 0.6 |
| C=[N+]1CC1=C=C(C)[O-] | 65.4 ± 0.6 |
| C=NCC#CC(=C)O | 70.3 ± 0.6 |
| C=NCC(C)=C=C=O | 87.4 ± 0.6 |


# COC1=C(O)CC=N1

| product | barrier (kcal/mol) |
|---|---|
| COC1=NCC=C1O | 25.3 ± 0.6 |
| COC1=NC=CC1O | 31.6 ± 0.6 |
| C[N+]1=CCC(O)=C1[O-] | 68.8 ± 0.6 |


# CN[C@](C)([C@@H](C)ON)[C@H](O)F

| product | barrier (kcal/mol) |
|---|---|
| CN[C@H](C)[C@@H](C)ON.O=CF | 90.4 ± 0.8 |


# CNCC(N)=O.COC(C)(O)S

| product | barrier (kcal/mol) |
|---|---|
| CNC[C@](N)(O)C[C@@](O)(S)OC | 78.1 ± 0.8 |
| CNC[C@](N)(O)CO[C@](C)(O)S | 79.0 ± 0.8 |
| CNC[C@H](N)OCO[C@](C)(O)S | 103.1 ± 0.8 |


# CC/C(C)=C(\N)C=N

| product | barrier (kcal/mol) |
|---|---|
| CC/C(C)=C(\[NH-])C=[NH2+] | 34.1 ± 0.6 |
| CCC1(C)NC=C1N | 53.9 ± 0.6 |
| CC1(/C(N)=C\N)CC1 | 68.5 ± 0.6 |
| C.C=C(C)C(=N)C=N | 69.1 ± 2.1 |
| CC[C@H]1C[C@]1(N)C=N | 73.5 ± 0.6 |


# CC#CPC.CSN=C=S

| product | barrier (kcal/mol) |
|---|---|
| C=C=C(PC)/C(S)=N/SC | 30.1 ± 0.7 |
| C=C=C(PC)C(=S)NSC | 34.6 ± 0.7 |
| CC#CP(C)N(C=S)SC | 38.6 ± 2.1 |
| C=C=C(PC)S/C=N\SC | 42.4 ± 0.7 |
| C=C=C(PC)/C(S)=N\SC | 44.2 ± 0.7 |
| C=C=C(PC)S/C=N/SC | 46.5 ± 0.7 |